Easiest reactions found, calculated (gas phase, electronic energies; products apart; closed-shell steps only)

reaction, barrier, reaction energy (kcal/mol)
C[C@@H]1CNC[C@@]12C[C@H]2CN>>C[C@@H]1CNC[C@H]1C/C=C/N  68.4 ± 2.1  -11.2 ± 0.7
C[C@@H]1CNC[C@@]12C[C@H]2CN>>CC1CNC=C1CCCN  70.9 ± 2.1  -12.0 ± 0.7
C[C@@H]1CNC[C@@]12C[C@H]2CN>>C.NC[C@@H]1C[C@]12C=CNC2  90.5 ± 2.1  14.5 ± 0.7
C[C@@H]1CNC[C@@]12C[C@H]2CN>>C=N.CC1CNCC12CC2  105.2 ± 0.7  22.3 ± 0.7
C[C@@H]1CNC[C@@]12C[C@H]2CN>>C=CCNC[C@@H]1C[C@H]1CN  110.8 ± 0.7  17.2 ± 0.7
CC[C@@]1(C)N=N[C@H](Br)[C@]1(N)O>>CC[C@@]1(C)N=N[C@H](Br)C1=O.N  44.3 ± 0.8  10.6 ± 0.8
CC[C@@]1(C)N=N[C@H](Br)[C@]1(N)O>>CCC(C)(N/N=C/Br)C(N)=O  54.7 ± 0.8  -7.2 ± 0.8
CC[C@@]1(C)N=N[C@H](Br)[C@]1(N)O>>C=C.CC1=NN[C@H](Br)[C@]1(N)O  57.5 ± 0.8  18.8 ± 0.8
CC[C@@]1(C)N=N[C@H](Br)[C@]1(N)O>>CC[C@@]1(C)N=N[C@H](Br)C1=N.O  60.8 ± 0.8  12.1 ± 0.8
CC[C@@]1(C)N=N[C@H](Br)[C@]1(N)O>>C=C(CC)[C@@](N)(O)[C@@H](Br)N=N  63.8 ± 0.8  20.5 ± 0.8
CC[C@@]1(C)N=N[C@H](Br)[C@]1(N)O>>CC[C@@H](C)/N=N\[C@H](Br)C(=N)O  98.2 ± 0.8  13.0 ± 0.8
C=C(F)C([SiH3])C#CCC>>CC=C=C1[C@@H]([SiH3])[C@@]1(C)F  56.8 ± 0.6  15.0 ± 0.6
C=C(F)C([SiH3])C#CCC>>CCC1=C([SiH3])C=C(F)C1  66.5 ± 0.7  -30.0 ± 0.6
C=C(F)C([SiH3])C#CCC>>CCC1=CC([SiH3])=C(F)C1  67.2 ± 0.6  -31.6 ± 0.6
C=C(F)C([SiH3])C#CCC>>C=C=C([SiH3])C#CCC.F  69.8 ± 0.6  21.6 ± 0.7
CN1CC=CN1[SiH3]>>C/N=C/C/C=N\[SiH3]  55.4 ± 0.5  -12.2 ± 0.5
CN1CC=CN1[SiH3]>>CN1CCC=[N+]1[SiH2-]  59.9 ± 0.5  21.4 ± 0.5
CN1CC=CN1[SiH3]>>Cn1cccn1.[SiH4]  62.2 ± 0.5  -1.0 ± 0.5